Calculated relative energies of isomers, kcal/mol (electronic energies, gas phase; best shapes found; ±0.6 kcal/mol)

CO/C=C/C(C)CC#N  0.0
COC[C@@H]1C[C@H]1CC#N  11.1
COC[C@@H]1C[C@H]1C=C=N  38.1
COC[C@]12C[C@H]1C[C]N2  49.8

C/C=C(/N)CF  0.0
C=CC(N)CF  4.5
N[C@@H]1C[C@@H]1CF  10.2
C[C@@H]1N[C@H]1CF  13.3
C[C@@H]1N[C@@H]1CF  13.9
C[C@@H]1[C@@H](N)[C@H]1F  14.2
C=[C-]C([NH3+])CF  72.7

CC1(C)CCC=N1  0.0
CC1=CCC(N)C1  5.3
CC(C)=CCC=N  16.7
CC(C)C1CC=N1  26.3
C=C(C)[C@@H]1C[C@@H]1N  29.9
CC1(C)N[C@@H]2C[C@@H]21  38.7

NC(=O)[C@@H]1C[C@H]1c1ccccc1  0.0
C=C(/C=C(/N)O)c1ccccc1  13.1
C[C@@H](c1ccccc1)[C@@H]1OC1=N  32.3

CS(=O)(=O)[C@@H]1C[C@@H]1Br  0.0
CS1(=O)=CC(Br)CO1  23.4
CS1(=O)=CCC(Br)O1  30.6
C=S(=O)(O)C1CC1Br  46.1
CS(=O)(O)=C1CC1Br  49.4

C=C1OB(O)[C@H]2C[C@@H]12  0.0
C#C/C=C\CB(O)O  13.1
C=C=C/C=C\B(O)O  15.4
C#C/C=C/CB(O)O  17.1
C#C[C@@H]1C[C@@H]1B(O)O  20.4